Easiest reactions found, calculated (gas phase, no zero-point energy; relative to separate molecules; products apart, ions in contact; closed-shell steps only; from a machine-learned potential)

reaction, barrier, reaction energy (kcal/mol)
C[C@@H]1N[Si@@]1(C)Cl.OC1(S)C=CC1 >> C[C@@H]1N([C@H]2C[C@](O)(S)C2)[Si@@]1(C)Cl  44.4 ± 0.8  -27.9 ± 0.8
C[C@@H]1C[C@H]1C(C)(C)C=N >> CC(C)=CN.CC1C=C1  73.3 ± 0.7  52.0 ± 0.6
C[C@@H]1C[C@H]1C(C)(C)C=N >> C=CCCC(C)(C)C=N  76.3 ± 2.1  -4.5 ± 0.6
C[C@@H]1C[C@H]1C(C)(C)C=N >> C/C=C(/C)C(C)(C)C=N  79.2 ± 2.1  -4.6 ± 0.6
C[C@@H]1C[C@H]1C(C)(C)C=N >> CC(C)=C=N.CC1CC1  93.4 ± 2.1  30.2 ± 0.6
CC1C(=S)N1C >> C/N=C1\SC1C  26.5 ± 0.5  -12.6 ± 0.4
CC1C(=S)N1C >> C=NC(C)C=S  53.0 ± 0.4  -9.2 ± 0.4
C/C([O-])=C\C(O)C#N >> CC(=O)/C=[C-]\C#N.O  26.7 ± 0.6  6.8 ± 0.6
C=CN(C)C.OC#CBNS >> CC(C(BNS)=C=O)N(C)C  -2.7 ± 0.8  -51.3 ± 0.8
C=CN(C)C.OC#CBNS >> CC(B(C#CO)NS)N(C)C  29.6 ± 0.8  -26.8 ± 0.8
NCC(O)(F)N(N)CS >> F.NCC(=O)N(N)CS  28.9 ± 0.6  4.8 ± 0.6
NCC(O)(F)N(N)CS >> NCC(=O)F.NNCS  47.4 ± 0.6  11.6 ± 0.6
NCC(O)(F)N(N)CS >> NCC(O)(F)N1C[NH2+]1.[SH-]  58.5 ± 0.6  58.0 ± 0.6
NCC(O)(F)N(N)CS >> N.NCC(O)(F)/N=C/S  71.8 ± 0.6  -10.6 ± 0.6
NCC(O)(F)N(N)CS >> N/C=C(\O)F.NNCS  75.3 ± 0.6  32.3 ± 0.6